Easiest reactions found, calculated (gas phase, no zero-point energy; reactants and products apart; closed-shell steps only; from a machine-learned potential)

{"reactant": "C/C=N\\SCCC", "reactions_kcal_mol": [{"product": "C=CC.CCN=S", "barrier": 59.9, "reaction_energy": 43.9, "error": 2.1, "type": "loss of propene"}, {"product": "C=CN=S.CCC", "barrier": 78.9, "reaction_energy": 40.0, "error": 2.1}, {"product": "C[C@@H]1CSN[C@@H]1C", "barrier": 94.3, "reaction_energy": -8.7, "error": 0.5}]}


{"reactant": "OC1CC(Cl)=CCO1", "reactions_kcal_mol": [{"product": "O=CC/C(Cl)=C\\CO", "barrier": 49.3, "reaction_energy": 10.8, "error": 0.6}, {"product": "O/C=C/C(Cl)=C\\CO", "barrier": 73.4, "reaction_energy": 16.2, "error": 0.6}, {"product": "Cl[C@@H]1C[C@@H]2OC[C@H]1O2", "barrier": 82.6, "reaction_energy": 0.5, "error": 0.6}, {"product": "C/C(Cl)=C\\COC=O", "barrier": 85.7, "reaction_energy": -2.2, "error": 0.6}]}


{"reactant": "N=C[C@@H]1NC(=O)[C@@](O)(SN)S1", "reactions_kcal_mol": [{"product": "N=CC(S)NC(=O)C(=O)SN", "barrier": 46.4, "reaction_energy": -1.8, "error": 0.8}, {"product": "N=C[C@@H]1N=C(O)[C@@](O)(SN)S1", "barrier": 54.7, "reaction_energy": 8.9, "error": 0.8, "type": "[1,3] hydrogen shift"}, {"product": "N=C/C=[NH+]\\C(=O)C(O)([S-])SN", "barrier": 59.1, "reaction_energy": 41.8, "error": 0.8, "type": "ring opening"}, {"product": "NS[C@@]1(O)S[C@@H]2C=N[C@@]1(O)N2", "barrier": 65.4, "reaction_energy": 14.5, "error": 0.8}, {"product": "N=C/C=N/C(=O)C(O)(S)SN", "barrier": 70.2, "reaction_energy": 23.6, "error": 0.8}]}


{"reactant": "CC1(O)ONC(=O)C1=S", "reactions_kcal_mol": [{"product": "C/C(O)=C(/[S-])C(=O)[NH+]=O", "barrier": 31.1, "reaction_energy": 20.9, "error": 2.1, "type": "ring opening"}, {"product": "CC(=O)C(=S)C(=O)NO", "barrier": 42.0, "reaction_energy": 0.9, "error": 0.7}, {"product": "CC1(O)ON=C(O)C1=S", "barrier": 50.6, "reaction_energy": -1.9, "error": 0.6, "type": "[1,3] hydrogen shift"}, {"product": "C=C1ONC(=O)C1=S.O", "barrier": 64.6, "reaction_energy": 15.5, "error": 0.7, "type": "loss of water"}]}


{"reactant": "C=C(N)C(C)(P)C(C)C", "reactions_kcal_mol": [{"product": "C=C(N)C(C)=P.CCC", "barrier": 80.2, "reaction_energy": 16.2, "error": 0.6}, {"product": "C.CC(C)C1(P)CC1=N", "barrier": 94.2, "reaction_energy": 33.8, "error": 0.6, "type": "loss of methane"}, {"product": "C=C=N.CC(C)C(C)P", "barrier": 102.4, "reaction_energy": 28.1, "error": 0.6}]}


{"reactant": "C=C(O)/C=C(/C)OC", "reactions_kcal_mol": [{"product": "COC1(C)C=C(O)C1", "barrier": 46.5, "reaction_energy": 11.1, "error": 0.3, "type": "ring closure (ring of 4)"}, {"product": "C=C(O)C(C)C(C)=O", "barrier": 52.0, "reaction_energy": -21.0, "error": 2.0, "type": "[1,3] shift of a group"}, {"product": "CC/C(O)=C\\C(C)=O", "barrier": 56.3, "reaction_energy": -23.8, "error": 0.4, "type": "[1,5] shift of a group"}, {"product": "C#C/C=C(/C)OC.O", "barrier": 83.8, "reaction_energy": 30.2, "error": 0.3, "type": "loss of water"}]}


{"reactant": "CSC1C=C(N)CC1=O", "reactions_kcal_mol": [{"product": "CS.NC1=CC(=O)C=C1", "barrier": 46.5, "reaction_energy": 22.8, "error": 0.6, "type": "loss of methanethiol"}, {"product": "C=S.NC1C=CC(=O)C1", "barrier": 47.4, "reaction_energy": 31.5, "error": 0.6}, {"product": "CSC1CC(=N)CC1=O", "barrier": 73.8, "reaction_energy": 0.6, "error": 0.6, "type": "[1,3] hydrogen shift"}, {"product": "CS/C=C\\C(N)=C/C=O", "barrier": 76.1, "reaction_energy": 17.2, "error": 2.1}, {"product": "CSC1C=C(N)C=C1O", "barrier": 78.0, "reaction_energy": 8.7, "error": 0.6, "type": "[1,3] hydrogen shift"}, {"product": "CS[C@@H]1[C@@H]2C(=N)C[C@]12O", "barrier": 79.3, "reaction_energy": 43.0, "error": 0.7}, {"product": "CSC(C=C=N)C(C)=O", "barrier": 104.5, "reaction_energy": 25.0, "error": 0.7}]}


{"reactant": "C1=NC23C=[PH]2N3S1.NCC1OO1", "reactions_kcal_mol": [{"product": "NCC=O.[O-]/C=c1\\ncs[n+]1=P", "barrier": 7.5, "reaction_energy": -66.3, "error": 0.9}]}


{"reactant": "NC1CS/C1=N\\F", "reactions_kcal_mol": [{"product": "C=CN.N#CSF", "barrier": 48.8, "reaction_energy": -4.4, "error": 0.7}, {"product": "N#CC(N)CSF", "barrier": 57.8, "reaction_energy": -33.0, "error": 2.1}, {"product": "F.N#CSC[C]N", "barrier": 59.0, "reaction_energy": -5.7, "error": 0.6, "type": "loss of hydrogen fluoride"}, {"product": "C=CN.FN=C=S", "barrier": 60.6, "reaction_energy": 33.7, "error": 2.1, "type": "retro-[2+2] cycloaddition"}, {"product": "[NH3+]C1[CH-]S/C1=N\\F", "barrier": 68.6, "reaction_energy": 65.4, "error": 0.5, "type": "[1,3] hydrogen shift"}]}


{"reactant": "C=C(OC)C(=O)C(O)O", "reactions_kcal_mol": [{"product": "C=C(OC)C(=O)C=O.O", "barrier": 45.7, "reaction_energy": 15.3, "error": 0.4, "type": "loss of water"}, {"product": "COC(C)=C=O.O=CO", "barrier": 53.7, "reaction_energy": 16.8, "error": 0.4, "type": "loss of formic acid"}, {"product": "COC1=C(C(O)O)OC1", "barrier": 64.4, "reaction_energy": 33.2, "error": 0.4, "type": "ring closure (ring of 4)"}, {"product": "COC1(C(O)O)CC1=O", "barrier": 70.0, "reaction_energy": 28.4, "error": 0.4}, {"product": "C=C=C(O)C(O)O.C=O", "barrier": 78.0, "reaction_energy": 39.4, "error": 0.4, "type": "loss of formaldehyde"}]}


{"reactant": "C[SiH](C)N1N(O)N1F", "reactions_kcal_mol": [{"product": "C[SiH](C)/[N+](=N\\O)[N-]F", "barrier": 7.6, "reaction_energy": -16.1, "error": 0.6, "type": "ring opening"}, {"product": "C[SiH](C)F.ON1N=N1", "barrier": 17.1, "reaction_energy": -60.5, "error": 0.7}, {"product": "C[SiH](C)O.FN1N=N1", "barrier": 26.4, "reaction_energy": -39.2, "error": 0.7}, {"product": "C[SiH](C)NN(F)N=O", "barrier": 39.2, "reaction_energy": -27.4, "error": 0.6}]}


{"reactant": "CCCC/C(C)=C(/C)CC", "reactions_kcal_mol": [{"product": "CC[C@@H](C)[C@@]1(C)CC[C@@H]1C", "barrier": 100.1, "reaction_energy": 2.9, "error": 0.4}]}